Computed reactions, easiest found (gas phase, no zero-point energy; products apart; machine-learned potential, ±0.02 eV)

{"reactant": "N=NC(O)C(N)(S)S", "reactions_ev": [{"product": "N=N[C@@H](O)[C@]([NH3+])([S-])S", "barrier": 1.31, "reaction_energy": 0.61, "type": "[1,3] hydrogen shift"}, {"product": "N=NC(O)C(N)=S.S", "barrier": 1.51, "reaction_energy": -0.01, "type": "loss of hydrogen sulfide"}, {"product": "N[C@@]([S-])(S)[C@@H](O)N=[NH2+]", "barrier": 1.61, "reaction_energy": 0.89, "type": "[1,5] hydrogen shift"}, {"product": "N#N.NC(S)(S)[CH-][OH2+]", "barrier": 1.72, "reaction_energy": 1.01, "type": "loss of nitrogen"}]}